Calculated start, saddle point and product (gas phase, no zero-point energy; from a machine-learned potential, ±0.6 kcal/mol)

OCC(CO)c1ccncc1 → C=O.OC/C=C1\C=CN=CC1 (loss of formaldehyde)

Start (Å)
O 0.49 2.31 1.33
C 1.32 1.22 0.99
C 0.90 0.57 -0.33
C 1.93 -0.45 -0.79
O 2.11 -1.42 0.24
C -0.49 0.01 -0.24
C -1.50 0.48 -1.09
C -2.78 -0.05 -0.99
N -3.12 -1.00 -0.11
C -2.16 -1.44 0.70
C -0.85 -0.97 0.68
H -0.39 1.97 1.51
H 1.34 0.47 1.79
H 2.33 1.62 0.89
H 0.90 1.37 -1.08
H 2.87 0.06 -0.99
H 1.59 -0.93 -1.71
H 2.66 -2.13 -0.10
H -1.29 1.25 -1.82
H -3.57 0.30 -1.64
H -2.45 -2.20 1.41
H -0.12 -1.38 1.36

Saddle point (Å), 62 kcal/mol above the start
O -0.04 2.30 0.90
C 0.98 1.54 0.95
C 0.96 0.23 -0.66
C 2.17 -0.65 -0.49
O 2.17 -1.24 0.81
C -0.35 -0.17 -0.47
C -1.40 0.81 -0.71
C -2.77 0.39 -0.45
N -3.11 -0.70 0.15
C -2.08 -1.56 0.50
C -0.76 -1.35 0.23
H -1.06 1.61 0.16
H 1.05 0.76 1.71
H 1.93 1.93 0.58
H 1.11 1.02 -1.39
H 3.06 -0.04 -0.63
H 2.17 -1.43 -1.26
H 2.96 -1.78 0.88
H -1.27 1.44 -1.59
H -3.57 1.06 -0.74
H -2.39 -2.46 1.00
H -0.02 -2.08 0.53

Product (Å), 45 kcal/mol from the start
O 0.01 2.23 2.03
C 0.95 1.47 2.05
C 0.94 0.17 -0.85
C 2.09 -0.77 -0.71
O 2.94 -0.27 0.33
C -0.34 -0.10 -0.51
C -1.41 0.94 -0.61
C -2.76 0.35 -0.87
N -3.11 -0.84 -0.54
C -2.12 -1.65 0.05
C -0.80 -1.36 0.05
H -1.47 1.47 0.35
H 0.83 0.42 2.37
H 1.96 1.77 1.75
H 1.17 1.15 -1.25
H 2.64 -0.80 -1.66
H 1.75 -1.78 -0.49
H 3.75 -0.78 0.32
H -1.18 1.70 -1.36
H -3.52 0.97 -1.34
H -2.49 -2.57 0.47
H -0.10 -2.08 0.44

Changing bonds at start, saddle and product (Å; atoms numbered as listed): O1–H12 0.96, 1.44, 2.37; C2–C3 1.53, 2.08, 3.18; C7–H12 3.19, 1.22, 1.10


N/C(O)=C(/C=O)NF → NC(=O)/C(=C\O)NF ([1,5] hydrogen shift)

Start (Å)
N 1.23 0.44 1.30
C 0.26 0.64 0.41
O -0.07 1.88 0.16
C -0.39 -0.42 -0.25
C -1.31 -0.11 -1.28
O -1.66 1.05 -1.56
N -0.13 -1.76 0.05
F 1.31 -2.03 -0.25
H 1.74 -0.43 1.26
H 1.72 1.26 1.64
H -0.79 1.82 -0.55
H -1.73 -0.96 -1.82
H -0.09 -1.91 1.05

Saddle point (Å), 1 kcal/mol above the start
N 1.24 0.45 1.31
C 0.27 0.66 0.41
O -0.09 1.86 0.15
C -0.38 -0.42 -0.24
C -1.29 -0.09 -1.25
O -1.61 1.10 -1.51
N -0.13 -1.77 0.04
F 1.30 -2.04 -0.26
H 1.74 -0.42 1.26
H 1.73 1.26 1.65
H -0.87 1.73 -0.65
H -1.74 -0.91 -1.82
H -0.09 -1.93 1.04

Product (Å), -5 kcal/mol from the start
N 1.29 0.39 1.34
C 0.32 0.73 0.46
O -0.03 1.90 0.27
C -0.35 -0.38 -0.24
C -1.25 -0.11 -1.22
O -1.65 1.10 -1.56
N -0.13 -1.74 0.06
F 1.29 -2.02 -0.22
H 1.78 -0.48 1.20
H 1.82 1.16 1.72
H -1.16 1.72 -0.97
H -1.72 -0.92 -1.76
H -0.12 -1.88 1.06

Bond lengths, start to saddle to product (Å; atoms in order): O3–H11 1.02, 1.13, 1.69; O6–H11 1.54, 1.29, 0.99


C[C@H]1C[C@@H](SN)O[C@@H]1C → C[C@H]1CC(=S)O[C@@H]1C.N (loss of ammonia)

Start (Å)
C 0.77 2.03 0.20
C 0.71 0.80 -0.69
C 1.28 -0.46 -0.03
C 0.08 -1.07 0.68
S 0.02 -0.54 2.42
N -1.13 -1.66 2.99
O -1.05 -0.68 -0.07
C -0.73 0.37 -1.00
C -0.93 -0.16 -2.40
H 0.22 1.86 1.13
H 1.80 2.27 0.46
H 0.34 2.89 -0.30
H 1.23 1.01 -1.63
H 1.63 -1.16 -0.79
H 2.11 -0.24 0.64
H 0.09 -2.16 0.73
H -0.77 -2.16 3.79
H -2.00 -1.21 3.24
H -1.43 1.19 -0.80
H -1.93 -0.57 -2.52
H -0.21 -0.94 -2.61
H -0.80 0.64 -3.13

Saddle point (Å), 58 kcal/mol above the start
C 0.87 2.06 0.13
C 0.74 0.81 -0.73
C 1.14 -0.46 0.04
C -0.14 -0.87 0.74
S -0.33 -0.23 2.43
N -0.82 -1.94 2.87
O -1.16 -0.49 -0.14
C -0.72 0.50 -1.08
C -0.90 -0.05 -2.48
H 0.28 1.97 1.04
H 1.91 2.24 0.42
H 0.51 2.94 -0.41
H 1.33 0.93 -1.63
H 1.41 -1.25 -0.67
H 1.98 -0.31 0.72
H -0.56 -2.18 1.79
H -0.23 -2.37 3.58
H -1.80 -2.03 3.10
H -1.34 1.39 -0.95
H -1.93 -0.39 -2.62
H -0.24 -0.91 -2.63
H -0.67 0.70 -3.23

Product (Å), -9 kcal/mol from the start
C 1.00 2.68 -0.24
C 0.88 1.37 -1.00
C 1.24 0.18 -0.11
C -0.08 -0.18 0.55
S -0.31 -1.04 1.90
N -1.32 -3.99 4.08
O -1.08 0.35 -0.16
C -0.58 1.05 -1.34
C -0.76 0.17 -2.55
H 0.39 2.66 0.67
H 2.04 2.86 0.06
H 0.67 3.52 -0.85
H 1.48 1.39 -1.90
H 1.56 -0.69 -0.69
H 2.00 0.38 0.64
H -0.96 -3.43 3.32
H -0.92 -4.91 3.99
H -2.31 -4.09 3.91
H -1.19 1.95 -1.42
H -1.80 -0.15 -2.64
H -0.14 -0.72 -2.48
H -0.49 0.71 -3.45

Bond lengths, start to saddle to product (Å; atoms in order): C4–H16 1.09, 1.73, 4.37; S5–N6 1.71, 1.83, 3.81; N6–H16 2.62, 1.13, 1.01